Lowest calculated barriers found (gas phase, electronic energies; reactants and products apart; from a machine-learned potential, ±0.6 kcal/mol)

Reactions of ClC#CCCBr.O=C(F)C1C=N1
* O[C@](F)(C(Cl)=C=CCBr)[C@@H]1C=N1, activation energy 38.7 kcal/mol, ΔE -10.9 kcal/mol
* O=C(/C(Cl)=C(\F)CCBr)C1C=N1, activation energy 45.4 kcal/mol, ΔE -27.5 kcal/mol
* F[C@H](OC(Cl)=C=CCBr)[C@@H]1C=N1, activation energy 54.4 kcal/mol, ΔE 4.9 kcal/mol
Reactions of CNCCC#COP
* CNCCC(P)=C=O, activation energy 44.6 kcal/mol, ΔE -30.8 kcal/mol
* C=C=COP.C=NC, activation energy 47.4 kcal/mol, ΔE 12.3 kcal/mol
* C=C=C(CNC)OP, activation energy 64.0 kcal/mol, ΔE -8.6 kcal/mol
Reactions of CCC(N[SiH3])C(=O)O
* CCC1N[SiH2]OC1=O.[H][H], activation energy 41.4 kcal/mol, ΔE -8.5 kcal/mol
* CCC=N.O[SiH3].[C-]#[O+], activation energy 60.0 kcal/mol, ΔE 24.3 kcal/mol
* CCC1N([SiH3])C1(O)O, activation energy 62.2 kcal/mol, ΔE 34.4 kcal/mol
* CC/C=N/[SiH3].O.[C-]#[O+], activation energy 69.5 kcal/mol, ΔE 35.3 kcal/mol
* CC/C=N\[SiH3].O.[C-]#[O+], activation energy 74.9 kcal/mol, ΔE 38.2 kcal/mol
* CCCN[SiH3].O=C=O, activation energy 77.2 kcal/mol, ΔE -3.1 kcal/mol
* CCC1N[SiH2]C1=O.O, activation energy 86.9 kcal/mol, ΔE 31.9 kcal/mol